Isomers by computed energy, kcal/mol (gas phase, electronic energies; best shapes found)

| isomer | energy |
|---|---|
| C[C@@H]1C[C@H](S)O[C@@H]1S | 0.0 |
| CC(C)C(S)OC=S | 3.8 ± 0.6 |
| C[C@@H](C=S)C[C@@H](O)S | 10.2 ± 0.6 |
| C[C@H](CC=S)[C@H](O)S | 10.3 ± 0.6 |

| isomer | energy |
|---|---|
| NC1(NN=O)CCCO1 | 0.0 |
| NC1(/N=N/O)CCCO1 | 0.2 ± 0.6 |
| N/C(CCCO)=N/N=O | 6.6 ± 0.6 |
| N=C(CCCO)/N=N/O | 11.0 ± 0.6 |

| isomer | energy |
|---|---|
| N#CC(Cl)C(=O)C=C=O | 0.0 |
| N#C/C=C(/O)C(Cl)=C=O | 11.0 ± 0.6 |
| N#CC(Cl)C(O)=C=C=O | 20.4 ± 0.6 |
| N#C[C@@]1(Cl)C(=C=O)[C@H]1O | 35.3 ± 0.6 |
| O=C(C#CO)N=C=CCl | 60.5 ± 0.6 |

| isomer | energy |
|---|---|
| CC1=NOCC1C | 0.0 |
| C=C1NOCC1C | 17.9 ± 0.5 |
| CC(C)=C(C)N=O | 20.8 ± 0.5 |
| C=C(C)C(C)N=O | 27.9 ± 0.5 |
| C[C@@H]1[C@@H]2ON[C@]12C | 48.3 ± 0.5 |
| C[C@@H]1[C@H]2ON[C@@]12C | 49.0 ± 0.5 |
| CC1=C(C)[N-][OH+]C1 | 59.9 ± 0.5 |

| isomer | energy |
|---|---|
| C=C=C(Cl)C1(C=C)CNC1=O | 0.0 |
| C=C=C(Cl)[C@@]1(C=C)C=N[C@@H]1O | 25.6 ± 0.8 |
| C=C=C(Cl)[C@@]1(C=C)CN2O[C@@H]21 | 68.0 ± 0.8 |

| isomer | energy |
|---|---|
| C#CCC(=N)[O-] | 0.0 |
| C#C/C=C(/N)[O-] | 1.1 ± 0.4 |
| O=C1C[C-]=CN1 | 7.6 ± 0.4 |

| isomer | energy |
|---|---|
| O=C1C=CC=C([O-])C1 | 0.0 |
| [O-]c1cccc(O)c1 | 1.0 ± 0.3 |
| Oc1[c-]c(O)ccc1 | 29.4 ± 0.3 |
| Oc1[c-]ccc(O)c1 | 41.3 ± 0.3 |

| isomer | energy |
|---|---|
| C[C@@H]1C(=O)CCOC[C@H]1Cl | 0.0 |
| C[C@@]1(O)C=CCOC[C@H]1Cl | 12.9 ± 0.7 |
| C=C1[C@H](O)CCOC[C@H]1Cl | 15.7 ± 0.7 |
| C[C@@]12O[C@@H]1CCOC[C@H]2Cl | 20.1 ± 0.7 |

| isomer | energy |
|---|---|
| CCCC/C(Cl)=C(/C)N | 0.0 |
| C[C@@H]1CC[C@@]1(Cl)[C@@H](C)N | 4.1 ± 0.6 |
| CC[C@@H](C)[C@@]1(Cl)N[C@@H]1C | 12.4 ± 0.6 |

| isomer | energy |
|---|---|
| N=C1CC(S)=CCN1C(=O)O | 0.0 |
| NC1=[N+](C(=O)[O-])CC=C(S)C1 | 1.3 ± 0.8 |
| N=C1C[C@@H]2S[C@@H]2CN1C(=O)O | 4.2 ± 0.8 |
| N=C1CC(=S)CCN1C(=O)O | 6.4 ± 0.8 |